Calculated reactions (electronic energies, gas phase; relative to separate molecules)

**OCCC(Br)C1CCC1**
1. Br.OC/C=C/C1CCC1; Ea = 194 ± 3 kJ/mol
2. Br.OCCC=C1CCC1; Ea = 198 ± 3 kJ/mol
3. C=CC(Br)C1CCC1.O; Ea = 289 ± 3 kJ/mol
4. C=O.CC(Br)C1CCC1; Ea = 391 ± 3 kJ/mol

**C=CC=C.CSCCBr**
1. C=CC(C)CSCCBr; Ea = 219 ± 9 kJ/mol
2. C=CCCCSCCBr; Ea = 353 ± 3 kJ/mol

**C#N.CC(S)Br**
1. CC(Br)SC=N; Ea = 217 ± 2 kJ/mol

**C=NCC(=O)OC.[CH2-][S+](C)C**
1. C=N/C=C(/[O-])OC.C[S+](C)C; Ea = 54 ± 3 kJ/mol
2. C=NCC(OC)OC[S+]([CH2-])C; Ea = 324 ± 3 kJ/mol

**C=C(C)C(Br)CS(C)=O**
1. CC1=CC[S+](C)OC1.[Br-]; Ea = 178 ± 3 kJ/mol
2. C=C(C)C(Br)C[S+]([CH2-])O; Ea = 211 ± 3 kJ/mol
3. C=C(C)C(Br)[CH-][S+](C)O; Ea = 212 ± 3 kJ/mol
4. Br.C=C(C)/C=C/S(C)=O; Ea = 217 ± 3 kJ/mol
5. [CH2-][S+]1CC(Br)C(C)(C)O1; Ea = 285 ± 3 kJ/mol
6. CS(=O)/C=C\C(C)(C)Br; Ea = 317 ± 9 kJ/mol
7. CS(=O)C1C(Br)C1(C)C; Ea = 324 ± 3 kJ/mol
8. [CH2-][S+]1CC(Br)C(C)CO1; Ea = 325 ± 3 kJ/mol

**C=CC(Br)CC(C)(C)C**
1. Br.C=C/C=C\C(C)(C)C; Ea = 207 ± 3 kJ/mol
2. C[C@@H]1[C@H](Br)[C@H]1C(C)(C)C; Ea = 324 ± 9 kJ/mol
3. C[C@@H]1CC(C)(C)C[C@@H]1Br; Ea = 395 ± 3 kJ/mol
4. CC1(C)CCCC(Br)C1; Ea = 433 ± 3 kJ/mol